Lowest calculated barriers found (gas phase, electronic energies; relative to the pair in contact; products in contact; ±2 kJ/mol)

reaction, reaction energy, barrier (kJ/mol)
C=[N+]([O-])[O-].SCCCl >> C=[N+]([O-])O.[S-]CCCl  14  16
C=[N+]([O-])[O-].SCCCl >> C[N+](=O)[O-].[S-]CCCl  -11  31
C=[N+]([O-])[O-].SCCCl >> C=CS.C=[N+]([O-])O.[Cl-]  5  105
C=[N+]([O-])[O-].SCCCl >> C=CS.C[N+](=O)[O-].[Cl-]  -55  130
C=[N+]([O-])[O-].SCCCl >> O=[N+]([O-])CCCCl.[SH-]  -58  158
C=[N+]([O-])[O-].SCCCl >> C=[N+]([O-])OCCCl.[SH-]  66  162
C=[N+]([O-])[O-].SCCCl >> C=[N+]([O-])OCCS.[Cl-]  -39  225
C=[N+]([O-])[O-].SCCCl >> C=N[O-].O=[SH]CCCl  44  280